Isomers, calculated energies in kcal/mol (gas phase, no zero-point energy; best shapes found; from a machine-learned potential, ±0.6 kcal/mol)

| isomer | energy |
|---|---|
| C=CC(CO)CC#N | 0 |
| OCC1=CCN=CC1 | 2 |
| C1=NCCC2(C1)CO2 | 13 |
| OCC1=CCN2CC12 | 24 |
| C1=C2COC(C2)NC1 | 32 |

---

| isomer | energy |
|---|---|
| C#CC(O)(/C=C/OC)ON=C | 0 |
| CO/C=C/C(O)=C=CCN=O | 3 |
| C#C/C(O)=C/C(CN=O)OC | 6 |
| C#C[C@]1(O)[C@@H](CN=O)[C@@H]1OC | 19 |